Calculated relative energies of isomers, kJ/mol (gas phase, no zero-point energy; best shapes found; machine-learned potential)

isomer,energy
C/C=C(\C(=O)Br)C(N)F,0
C[C@@H]1C(=O)[C@@]1(Br)[C@@H](N)F,124 ± 3
C[C@H]1[C@]2(Br)[C@H](F)N[C@]12O,147 ± 3

isomer,energy
[SH+]=C1CC2=CCC[BH-]=C2O1,0
C=C([S-])/[O+]=C1/BCCC=C1,69 ± 9
C=C(S)OC1=C=CCCB1,121 ± 3

isomer,energy
C=C(C)C(O)(CN)OC,0
COC1(O)CNC1(C)C,38 ± 3
COC1(CN)OC1(C)C,54 ± 3

isomer,energy
C=C/C=C\NC(C)=O,0
CC1=NC=CC(O)C1,26 ± 2
CC(=O)C/C=C\C=N,53 ± 2
C[C@@]12C[C@@H](C=CN1)O2,94 ± 2